[3,3] sigmatropic shift: 6 computed examples (electronic energies, gas phase; closed-shell steps only)

barrier, reaction energy in kcal/mol
- C=N[C@]1(Br)OC/C(=C\C)[C@@H]1C → C/C=C1/COC(Br)=NCC1C: 41.4 ± 0.8, -0.9 ± 0.8
- CC(C=S)N=C=CCCl → C/C=C/SC(C#N)CCl: 12.5 ± 0.6, -26.1 ± 0.6
- C=C=COC(=S)N=O → C=C(C=O)ON=C=S: 26.9 ± 2.1, -36.6 ± 0.6
- C=C(F)CC(Cl)N=S → C=C(F)CS/N=C/Cl: 11.2 ± 2.1, -16.3 ± 2.1
- C#CC(C)(C)C(=C)C(C)=O → C=C=C(C)OC=C=C(C)C: 62.1 ± 0.5, 33.8 ± 0.4
- C=C=C(C)C(=O)SC=O → C=C(OC=S)C(C)=C=O: 27.7 ± 0.6, 8.2 ± 0.6